Addition, calculated (electronic energies, gas phase; relative to separate molecules; closed-shell steps only; machine-learned potential)

barrier, reaction energy in kcal/mol
C=CC=O.CBC → CB(C)C(C)C=O: 4 ± 1, -33 ± 1
C=P.O=C/C=C/CC(=O)O → CPO/C(O)=C\C=C\C=O: 24 ± 1, -16 ± 1
C=P.O=C/C=C/C(F)F → CPC(C=O)C=C(F)F: 25 ± 1, -24 ± 1
O=C/C=C/Br.O=[O+][O-] → O=C/C=C(/Br)OOO: 33 ± 2, -44 ± 1
O=C/C=C/Cc1ccccc1.O=[O+][O-] → O=C/C=C/Cc1cccc(OOO)c1: 36 ± 2, -45 ± 1
Br.NCc1ccc(C(F)(F)F)cc1 → NC[C@]1(Br)C=C[C@H](C(F)(F)F)C=C1: 38 ± 1, 10 ± 1
C#CCCN.C=CN(C)C → CC(C=C=CCN)N(C)C: 38 ± 1, -20 ± 1
Br.NCc1ccc(C(F)(F)F)cc1 → NCC1=CCC(C(F)(F)F)=CC1Br: 38 ± 1, 10 ± 1
C=CO.N#C/C=C/C=O → C[C@@H](O)[C@H](C#N)C=C=O: 45 ± 1, -23 ± 1
C=CNC1CC1.[C-]#[N+]C(=S)OC → [C-]#[N+]C(S)(OC)C1(NC=C)CC1: 74 ± 1, -14 ± 1